Isomers by computed energy, kcal/mol (gas phase, no zero-point energy; best shapes found; from a machine-learned potential, ±0.5 kcal/mol)

C[C@H]1OC[C@@H](C(C)(C)N)O1  0.0
C[C@]1(N)CCCOC[C@@H]1O  4.1
CC(C)(N)C1COCCO1  8.4
C=COCC(O)C(C)(C)N  15.0
CC(C)(N)[C@H](O)[C@@H]1CCO1  17.7

CC(=S)/C(C)=C\O  0.0
C=C(C=O)C(C)S  7.3
C=C(S)C(=C)CO  19.6
C/C(S)=C1/CC1O  36.1
C=C1[C@H](O)[C@]1(C)S  37.8

COC1=NCCOC1  0.0
COCN=C1COC1  34.3
C=NC1(OC)COC1  36.0

C#CC(=C=O)SC(=O)Cl  0.0
O=C(Cl)C=C=C1SC1=O  3.9
O=C=C=C=COC(=S)Cl  28.2
C#CC(=C=O)OC(=S)Cl  30.0
O=C1C2=C=COC1(Cl)S2  58.5

C=CC(C=O)[Se]C  0.0
C=C/C(=C/O)[Se]C  0.6
C[Se]C1C=CCO1  0.9
C[Se]C1(C=O)CC1  3.8
C=C/C(=C\O)[Se]C  5.1

CC(N)POC=O  0.0
CC1NOCOP1  42.9
CC(P)NOC=O  48.4
CC(=P)NOCO  64.2